Computed reactions and their energies (gas phase, no zero-point energy; machine-learned potential, ±0.6 kcal/mol)

{"reactant": "NN[C@@H](O)[C@]1(N)CO1", "reactions_kcal_mol": [{"product": "N=C(CO)C(O)NN", "reaction_energy": -9.9}, {"product": "COC(=N)C(O)NN", "reaction_energy": -12.8}]}